Loss of isocyanic acid, calculated reaction energy (gas phase, no zero-point energy; products apart; closed-shell steps only; from a machine-learned potential, ±0.6 kcal/mol)

reaction energy in kcal/mol
- C/C=C/C(C)(S)OC#N → C/C=C/C(C)=S.N=C=O: -15
- C/C=C/C(C)(S)OC#N → C=C(S)/C=C/C.N=C=O: -9
- N#COCC1CO1 → C=C1CO1.N=C=O: -3
- CC(C)(S)N=C=O → CC(C)=S.N=C=O: +13
- CC(C)(S)N=C=O → C=C(C)S.N=C=O: +18
- C[C@H]1C[C@H](OC=N)O[C@@]1(C)P → C[C@H]1CCO[C@@]1(C)P.N=C=O: 0
- CC(F)C(=O)N=C=O → CC(F)=C=O.N=C=O: +43
- Cc1cc(C(N)=O)[nH]n1 → Cc1cc[nH]n1.N=C=O: +20
- NC(=O)c1ccn[nH]1 → N=C=O.c1cn[nH]c1: +20
- NC(=O)c1cc(-c2ccco2)n[nH]1 → N=C=O.c1coc(-c2cc[nH]n2)c1: +20
- COc1cc(C(N)=O)n[nH]1 → COc1ccn[nH]1.N=C=O: +22
- CC(C(N)=O)N(C)C → CCN(C)C.N=C=O: +19